Calculated reactions, lowest barriers found (electronic energies, gas phase; products apart; closed-shell steps only; from a machine-learned potential, ±0.8 kcal/mol)

CC(O)(C#N)c1ccc(N)cc1
- C.N#CC(=O)c1ccc(N)cc1: energy change 7.5 kcal/mol, activation energy 90.8 kcal/mol  (loss of methane)